Loss of formaldehyde, calculated barrier (electronic energies, gas phase; closed-shell steps only; machine-learned potential)

barrier in kcal/mol
CS(=O)(=O)CO[N+](=O)[O-] | C=O.CS(=O)(=O)[N+](=O)[O-] | 40 ± 2
CC(=C=N)NCO | C=O.CC(=N)C=N | 45 ± 1
CC[C@@]1(CO)C=C[C@H]1C | C=O.CCC1=CCC1C | 47 ± 1
O=[N+]([O-])OCOC(F)(F)F | C=O.O=[N+]([O-])OC(F)(F)F | 49 ± 1
COC(C#N)CC(C)C | C=O.CC(C)CC=C=N | 64 ± 1
O=[N+]([O-])OCc1ccc(Cl)cc1 | C=O.O=[N+]([O-])c1ccc(Cl)cc1 | 69 ± 2
CC(C)(C)CC(C#N)CCO | C=O.CC(C#N)CC(C)(C)C | 95 ± 1
NNC(=C=C(O)C[SiH3])CCO | C=O.CC(=C=C(O)C[SiH3])NN | 98 ± 1
O=S(=O)([O-])OCC(F)(F)F | C=O.O=S(=O)([O-])C(F)(F)F | 100 ± 1
COC1=CC(C)NB1 | C=O.CC1C=CBN1 | 103 ± 1